Loss of hydrogen fluoride: 6 computed examples (gas phase, no zero-point energy; closed-shell steps only; ±0.6 kcal/mol)

(barrier; kcal/mol)
CCC[C@H](F)[C@@H](C)CF>>CC/C=C/C(C)CF.F  60
C=NSC(F)CC>>C=NS/C=C\C.F  58
C=C(N)/C(C)=C(\F)NC>>C=C(N)C(C)=C=NC.F  51
CC/C=C(\Cl)C(C)(F)CO>>C=C(CO)/C(Cl)=C/CC.F  57
C[C@H](Cl)O[C@@](C)(N)F>>CC(=N)OC(C)Cl.F  37
C[C@H](N)[C@@H](N)F>>C/C(N)=C/N.F  45